Computed reactant, transition state and product (gas phase, electronic energies; ±0.6 kcal/mol)

COC(=O)OCCO → COC1(O)OCCO1

Start (Å)
C 2.3 -1.8 0.5
O 1.4 -1.4 -0.5
C 0.7 -0.3 -0.2
O 1.0 0.4 0.8
O -0.1 0.0 -1.1
C -0.9 1.2 -0.9
C -2.1 1.0 -0.1
O -1.9 0.5 1.1
H 1.8 -1.9 1.5
H 3.1 -1.1 0.6
H 2.7 -2.8 0.2
H -0.2 2.0 -0.5
H -1.1 1.6 -1.9
H -2.8 0.3 -0.7
H -2.7 2.0 -0.1
H -1.0 0.8 1.4

Saddle point (Å), 45.5 kcal/mol above the start
C 1.6 -1.9 1.0
O 1.0 -1.4 -0.3
C 0.6 -0.1 -0.2
O 1.1 0.7 0.7
O 0.2 0.3 -1.4
C -0.7 1.4 -1.2
C -1.7 0.9 -0.2
O -1.0 0.2 0.7
H 0.9 -1.8 1.8
H 2.5 -1.3 1.2
H 1.8 -2.9 0.7
H -0.2 2.3 -0.8
H -1.1 1.6 -2.2
H -2.4 0.2 -0.7
H -2.3 1.7 0.2
H 0.1 0.8 1.1

Product (Å), 11.7 kcal/mol from the start
C 0.9 -2.0 0.7
O 0.8 -1.0 -0.3
C 0.7 0.3 0.1
O 1.8 0.6 0.9
O 0.6 1.1 -1.0
C -0.8 1.3 -1.3
C -1.5 0.7 -0.1
O -0.5 0.5 0.9
H 0.1 -1.9 1.4
H 1.9 -1.9 1.2
H 0.8 -2.9 0.2
H -0.9 2.4 -1.3
H -1.0 0.9 -2.2
H -1.9 -0.3 -0.4
H -2.3 1.3 0.3
H 1.6 1.5 1.3

Changing bonds at start, saddle and product (Å; atoms numbered as listed): O8–H16 0.96, 1.33, 2.37; C3–O8 3.04, 1.93, 1.41; O4–H16 2.10, 1.14, 0.96


C/C=C(\S)C(C)(C)CF → CCC(=S)C(C)(C)CF

Start (Å)
C -0.9 2.9 -0.3
C -0.7 1.4 -0.5
C 0.1 0.7 0.3
S 0.9 1.3 1.7
C 0.2 -0.9 0.1
C -0.6 -1.6 1.2
C -0.4 -1.3 -1.3
C 1.6 -1.3 0.2
F 2.4 -0.7 -0.7
H -0.1 3.4 0.2
H -1.0 3.4 -1.3
H -1.8 3.2 0.2
H -1.3 1.0 -1.3
H 2.2 1.1 1.2
H -1.7 -1.3 1.1
H -0.3 -1.3 2.1
H -0.5 -2.7 1.1
H 0.2 -0.8 -2.1
H -0.2 -2.4 -1.4
H -1.4 -1.1 -1.4
H 2.0 -1.2 1.2
H 1.7 -2.4 -0.1

Saddle point (Å), 47.7 kcal/mol above the start
C -0.7 2.9 -0.2
C -0.5 1.5 -0.5
C 0.2 0.6 0.4
S 0.8 1.2 1.9
C 0.2 -0.9 0.1
C -0.8 -1.5 1.1
C -0.3 -1.3 -1.3
C 1.6 -1.4 0.3
F 2.4 -0.8 -0.6
H 0.2 3.4 0.1
H -1.1 3.5 -1.1
H -1.4 3.0 0.7
H -0.9 1.1 -1.5
H 1.1 1.1 -0.1
H -1.8 -1.2 1.0
H -0.4 -1.3 2.1
H -0.8 -2.6 1.0
H 0.3 -0.8 -2.1
H -0.2 -2.3 -1.4
H -1.3 -1.0 -1.5
H 1.9 -1.2 1.3
H 1.6 -2.5 0.2

Product (Å), -2.7 kcal/mol from the start
C -0.3 3.0 -0.3
C -0.2 1.5 -0.6
C 0.0 0.6 0.5
S 0.2 1.1 2.1
C 0.1 -0.9 0.2
C -0.7 -1.7 1.2
C -0.4 -1.3 -1.2
C 1.5 -1.3 0.4
F 2.4 -0.6 -0.5
H 0.7 3.3 0.1
H -0.5 3.6 -1.2
H -1.1 3.2 0.5
H -1.2 1.2 -1.1
H 0.5 1.3 -1.3
H -1.8 -1.5 1.1
H -0.4 -1.6 2.2
H -0.7 -2.8 1.0
H 0.2 -0.8 -2.0
H -0.3 -2.3 -1.4
H -1.4 -1.0 -1.4
H 1.9 -1.1 1.4
H 1.6 -2.4 0.1

Bond lengths, start to saddle to product (Å; atoms in order): S4–H14 1.34, 2.06, 3.43; C2–H14 3.37, 1.74, 1.09


C=C(C)N(CC)C(Cl)[SiH2]C → C=C(C)N(CC)C(C)[SiH2]Cl

Start (Å)
C -2.6 1.1 0.1
C -1.4 1.1 -0.5
C -0.9 2.2 -1.3
N -0.5 0.0 -0.3
C -1.0 -1.2 0.4
C -0.9 -1.1 1.9
C 0.6 -0.2 -1.2
Cl 0.1 -1.1 -2.7
Si 2.2 -1.1 -0.6
C 2.9 -0.1 0.9
H -3.2 1.9 -0.1
H -3.0 0.3 0.7
H 0.0 2.7 -0.9
H -1.7 3.0 -1.3
H -0.7 1.9 -2.3
H -0.4 -2.0 0.1
H -2.0 -1.4 0.1
H -1.4 -0.2 2.3
H 0.1 -1.0 2.3
H -1.3 -2.0 2.4
H 0.9 0.8 -1.5
H 3.1 -1.1 -1.7
H 1.8 -2.5 -0.2
H 3.8 -0.6 1.2
H 3.2 0.9 0.6
H 2.2 -0.1 1.7

Saddle point (Å), 20.2 kcal/mol above the start
C -2.4 1.3 0.4
C -1.3 1.3 -0.2
C -0.6 2.5 -0.8
N -0.6 0.0 -0.4
C -1.2 -1.2 0.1
C -0.9 -1.4 1.6
C 0.6 -0.0 -1.0
Cl 1.0 -2.7 -2.4
Si 1.9 -1.4 -0.9
C 2.4 0.1 0.5
H -2.9 2.3 0.5
H -2.9 0.5 0.9
H 0.3 2.7 -0.4
H -1.3 3.3 -0.6
H -0.5 2.4 -1.9
H -0.7 -2.0 -0.5
H -2.2 -1.2 -0.1
H -1.2 -0.6 2.2
H 0.2 -1.5 1.8
H -1.4 -2.3 1.9
H 1.0 0.9 -1.4
H 3.1 -1.1 -1.7
H 1.8 -2.4 0.1
H 3.3 -0.4 0.8
H 2.7 1.1 0.1
H 1.7 0.2 1.3

Product (Å), -21.7 kcal/mol from the start
C -2.3 1.1 0.6
C -1.2 1.1 -0.2
C -0.8 2.3 -0.9
N -0.4 -0.1 -0.4
C -0.9 -1.3 0.2
C -0.5 -1.5 1.7
C 1.0 0.1 -0.6
Cl 0.9 -2.1 -3.0
Si 1.9 -1.4 -1.3
C 1.8 0.7 0.6
H -2.9 2.0 0.6
H -2.6 0.2 1.2
H 0.1 2.7 -0.6
H -1.6 3.0 -0.8
H -0.8 2.0 -2.0
H -0.5 -2.1 -0.4
H -2.0 -1.4 0.1
H -0.8 -0.7 2.3
H 0.6 -1.7 1.8
H -1.0 -2.4 2.1
H 1.1 0.8 -1.5
H 3.2 -1.0 -1.7
H 2.0 -2.5 -0.3
H 1.9 -0.1 1.4
H 2.8 1.0 0.2
H 1.3 1.6 1.0

Changing bonds at start, saddle and product (Å; atoms numbered as listed): C7–Cl8 1.89, 3.06, 3.23; Si9–C10 1.86, 2.10, 2.79; C7–C10 3.06, 2.34, 1.54; Cl8–Si9 3.00, 2.21, 2.05